Computed reactions, easiest found (gas phase, electronic energies; reactants and products apart; closed-shell steps only; from a machine-learned potential)

product, reaction energy, barrier (kJ/mol)

From C=C(C)C(C)(C)OC(C)CC
CC(C)=C(C)C.CCC(C)=O	1 ± 2	188 ± 2

From C=C/C=C1\C=CO1
C=CC=C=CC=O	-62 ± 1	118 ± 1
C1=CC2(C=CO2)C1	45 ± 1	174 ± 1
C1=C[C-]2[O+]=CC2C1	136 ± 1	231 ± 1
C#CC(=O)/C=C\C	-42 ± 1	318 ± 2

From Cc1coo[nH][nH]1.NC1=NCSC1
C[C@H]1NNOO[C@@H]1[C@]1(N)CSC=N1	-116 ± 4	177 ± 4
C[C@H]1NNOO[C@@H]1[C@@]1(N)CSC=N1	-121 ± 4	188 ± 4

From C[C@H](CCl)S[C@@](C)(N)F
C=C(N)SC(C)CCl.F	76 ± 3	161 ± 3
CC(=N)SC(C)CCl.F	37 ± 3	165 ± 3
CC(=N)F.CC(S)CCl	60 ± 3	197 ± 3
C=C(N)F.CC(S)CCl	108 ± 3	252 ± 3
C[C@@H]1CN[C@@](C)(F)S1.Cl	23 ± 3	259 ± 3
C=C(C)SC(C)(N)F.Cl	78 ± 3	289 ± 3
C.CC(CCl)SC(=N)F	79 ± 3	456 ± 3

From CCCC/C=N/SC
C=S.CCCCC=N	88 ± 2	242 ± 2

From CO[C@H]1OCC(=N)[C@@H]1C
COCC(C)C(=N)C=O	33 ± 3	331 ± 3

From CCCC(O)=C(O)O
CCCC(O)=C=O.O	92 ± 1	213 ± 1
CCCC(O)C(=O)O	-110 ± 1	217 ± 1
C=C(O)C(=O)O.CC	-35 ± 1	268 ± 2

From CCC1CCN=C1C
C=NC(C)C(=C)CC	108 ± 2	403 ± 2
C=N/C(C)=C(\C)CC	99 ± 2	411 ± 2